Computed reactant, transition state and product (gas phase, no zero-point energy; from a machine-learned potential, ±0.6 kcal/mol)

C1=C2CNOCN12 → [CH-]1ONCC2=[N+]1C2 (hydrogen shift)

13
reactant, positions in Å
C -1.0 1.3 -0.8
C -1.0 0.1 -0.3
C -1.0 -0.9 0.7
N 0.4 -1.1 1.0
O 1.1 0.2 0.9
C 1.3 0.5 -0.4
N 0.1 0.4 -1.3
H -1.3 2.3 -0.8
H -1.5 -0.6 1.6
H -1.4 -1.9 0.4
H 0.8 -1.7 0.3
H 1.7 1.5 -0.4
H 2.0 -0.1 -0.9

13
transition state, 45.6 kcal/mol above the reactant
C -0.8 1.3 -0.7
C -1.0 -0.0 -0.5
C -0.9 -0.8 0.7
N 0.4 -1.3 1.0
O 1.5 -0.4 0.6
C 1.3 0.5 -0.3
N 0.2 0.2 -1.2
H -1.1 2.1 -1.4
H -1.1 -0.2 1.6
H -1.6 -1.7 0.8
H 0.6 -2.1 0.3
H 0.4 1.6 0.1
H 2.2 0.9 -0.7

13
product, 1.2 kcal/mol relative to the reactant
C -0.8 1.3 -0.8
C -0.9 -0.2 -0.6
C -0.7 -0.7 0.8
N 0.5 -1.5 0.9
O 1.7 -0.9 0.3
C 1.5 0.3 -0.3
N 0.3 0.5 -0.9
H -1.2 1.8 -1.7
H -0.6 0.1 1.5
H -1.5 -1.3 1.1
H 0.4 -2.3 0.2
H -0.8 2.0 0.1
H 2.3 0.9 -0.5

Changing bonds at start, saddle and product (Å; atoms numbered as listed): C6-H12 1.09, 1.47, 2.84; C1-H12 2.74, 1.42, 1.09


C/C=N/C(O)(S)OC(C)C → C/C=N/C(=O)OC(C)C.S (loss of hydrogen sulfide)

23
reactant, positions in Å
C -1.5 -3.2 -1.6
C -0.8 -1.9 -1.1
N 0.3 -2.0 -0.5
C 0.8 -0.7 -0.0
O 1.5 -0.9 1.2
S 2.0 -0.3 -1.4
O -0.1 0.2 0.2
C 0.3 1.5 0.7
C -0.4 2.6 -0.2
C -0.1 1.6 2.1
H -2.5 -3.2 -1.2
H -0.9 -4.0 -1.3
H -1.6 -3.1 -2.7
H -1.3 -1.0 -1.3
H 2.0 -1.8 1.1
H 2.8 0.5 -0.6
H 1.4 1.6 0.6
H -1.5 2.5 -0.1
H -0.1 2.5 -1.2
H -0.1 3.6 0.2
H 0.4 0.8 2.7
H -1.1 1.5 2.3
H 0.2 2.6 2.5

23
transition state, 23.4 kcal/mol above the reactant
C -1.4 -3.2 -1.9
C -0.6 -2.0 -1.5
N -0.2 -1.9 -0.3
C 0.4 -0.8 0.2
O 1.7 -0.9 0.6
S 1.8 0.1 -2.0
O -0.3 0.2 0.6
C 0.3 1.4 1.2
C -0.4 2.5 0.4
C -0.0 1.4 2.6
H -2.4 -2.9 -2.2
H -1.5 -3.9 -1.1
H -0.9 -3.7 -2.8
H -0.3 -1.3 -2.3
H 2.2 -0.7 -0.3
H 1.9 1.3 -1.6
H 1.3 1.3 1.0
H -1.5 2.5 0.6
H -0.2 2.4 -0.6
H 0.0 3.5 0.8
H 0.5 0.5 3.1
H -1.1 1.3 2.8
H 0.4 2.3 3.1

23
product, -11.8 kcal/mol relative to the reactant
C -1.4 -3.2 -1.8
C -0.7 -2.1 -1.2
N -0.4 -2.0 0.0
C 0.3 -0.9 0.4
O 1.5 -0.9 0.8
S 2.4 0.1 -2.4
O -0.5 0.2 0.5
C 0.2 1.4 1.1
C -0.6 2.6 0.5
C 0.1 1.3 2.6
H -2.3 -2.9 -2.3
H -1.7 -3.9 -1.0
H -0.8 -3.8 -2.5
H -0.3 -1.3 -1.9
H 2.5 -0.3 -1.1
H 2.4 1.4 -2.0
H 1.2 1.4 0.7
H -1.7 2.5 0.8
H -0.6 2.6 -0.6
H -0.2 3.5 0.9
H 0.7 0.4 2.9
H -0.9 1.2 2.9
H 0.6 2.2 3.0

Bond lengths, start to saddle to product (Å; atoms in order): C4-S6 1.87, 2.72, 3.69; O5-H15 0.96, 1.03, 2.28; S6-H15 2.88, 1.99, 1.34


OC1=NC(CF)CC1=S → O=C1NC(CF)CC1=S ([1,3] hydrogen shift)

15
reactant, positions in Å
O -1.3 -2.5 0.1
C -0.7 -1.3 0.2
N 0.5 -1.1 0.2
C 0.7 0.4 0.4
C 1.6 0.9 -0.7
F 2.9 0.4 -0.6
C -0.7 1.0 0.4
C -1.6 -0.1 0.4
S -3.2 -0.1 0.5
H -0.5 -3.2 0.1
H 1.2 0.5 1.3
H 1.2 0.6 -1.7
H 1.7 2.0 -0.6
H -0.8 1.6 -0.5
H -0.9 1.7 1.2

15
transition state, 43.2 kcal/mol above the reactant
O 2.8 -0.4 -0.8
C 1.7 0.1 -0.5
N 0.7 -0.8 -0.7
C -0.6 -0.3 -0.4
C -1.3 -1.1 0.6
F -1.6 -2.4 0.1
C -0.4 1.1 0.1
C 1.1 1.4 -0.1
S 1.9 2.8 0.1
H 1.9 -1.4 -1.0
H -1.2 -0.3 -1.3
H -2.3 -0.7 0.9
H -0.7 -1.2 1.5
H -0.6 1.2 1.2
H -1.0 1.9 -0.4

15
product, -9.3 kcal/mol relative to the reactant
O 3.0 -0.1 -0.7
C 1.8 0.1 -0.5
N 0.8 -0.8 -0.6
C -0.5 -0.3 -0.4
C -1.3 -1.1 0.6
F -1.4 -2.4 0.1
C -0.3 1.1 0.1
C 1.2 1.4 -0.1
S 2.0 2.8 0.1
H 1.0 -1.7 -1.0
H -1.1 -0.2 -1.3
H -2.3 -0.7 0.8
H -0.7 -1.2 1.5
H -0.5 1.2 1.2
H -0.9 1.9 -0.4

Changing bonds at start, saddle and product (Å; atoms numbered as listed): O1-H10 0.96, 1.38, 2.61; N3-H10 2.34, 1.32, 1.01